Calculated barriers (gas phase, electronic energies; relative to separate molecules)

Reactions of S=C(S)SP1=CC=1

| product | barrier (kcal/mol) |
|---|---|
| S=C(S)SC1C=P1 | 11.3 ± 0.6 |
| S=C=S.SC1C=P1 | 31.4 ± 0.5 |
| S=C=S.SP1=CC=1 | 38.4 ± 0.5 |

Reactions of ClC1=CCN=N1.O=NC(S)CO

| product | barrier (kcal/mol) |
|---|---|
| OC[C@@H](S)N1O[C@H]2CN1N=C2Cl | 28.0 ± 2.2 |
| OC/C(S)=N\OC1(Cl)CCN=N1 | 31.1 ± 0.8 |
| OC/C(S)=N/O[C@@H]1CN=N[C@H]1Cl | 33.4 ± 0.8 |

Reactions of ClC1CC=CC1.N/C=C/CBr

| product | barrier (kcal/mol) |
|---|---|
| N=C[C@@H](CBr)[C@H]1CC[C@@H](Cl)C1 | 30.4 ± 0.8 |
| C=C[C@@H](N)[C@@H]1C[C@H](Cl)C[C@@H]1Br | 37.2 ± 0.9 |
| N[C@@H](/C=C/Br)[C@@H]1CC[C@H](Cl)C1 | 37.9 ± 0.8 |
| NC[C@@H](CBr)[C@H]1C=C[C@@H](Cl)C1 | 40.2 ± 0.8 |
| NC[C@@H](CBr)[C@@H]1C=C[C@H](Cl)C1 | 41.0 ± 0.8 |
| NC[C@@H](CBr)[C@H]1C=C[C@H](Cl)C1 | 41.3 ± 0.8 |
| Cl[C@@H]1CC[C@H](N/C=C/CBr)C1 | 57.8 ± 0.8 |

Reactions of C/N=C(\C(=O)F)C(C)(S)ON

| product | barrier (kcal/mol) |
|---|---|
| C/N=C1\[C@@](O)(F)NO[C@]1(C)S | 38.0 ± 0.8 |
| C/N=C1\C(=O)SC1(C)ON.F | 40.5 ± 0.8 |
| C=N/C(=C(\O)F)C(C)(S)ON | 48.0 ± 0.8 |
| C/N=C1\[C@@](O)(F)S[C@]1(C)ON | 48.5 ± 0.8 |
| C/N=C(\C(=O)F)C(C)=S.NO | 61.7 ± 0.8 |
| C=NC(=C=O)C(C)(S)ON.F | 67.2 ± 0.8 |